Loss of ammonia: 6 computed examples (gas phase, electronic energies; products apart; closed-shell steps only)

barrier, reaction energy in kcal/mol
C=CNCC(O)(Cl)P(C)N → C=CNCC(O)(Cl)P=C.N: 64 ± 1, 35 ± 1
COC(F)(C#N)CCN → C=CC(F)(C#N)OC.N: 62 ± 1, 18 ± 1
NNCS/C(N=O)=N/O → N.N=CS/C(N=O)=N/O: 60 ± 2, -12 ± 2
NC1OCN(N)CP1 → N.NN1COC=PC1: 58 ± 1, 14 ± 1
C[SiH2]/C=N/CC(C)N → C/C=C/N=C/[SiH2]C.N: 62 ± 1, 13 ± 1
CC[C@@]1(Br)CNN[C@@H]1N → CCC1(Br)C=NNC1.N: 59 ± 1, 5 ± 1